Calculated relative energies of isomers, kJ/mol (gas phase, no zero-point energy; best shapes found; machine-learned potential, ±2 kJ/mol)

isomer,energy
CCC(=P)/C=C/S,0
CC/C(P)=C/C=S,4
CCC1=[PH]=C1CS,65
CCC(P)=C=CS,73
CCC(P)C1=CS1,140

isomer,energy
C=C(Br)/C=C(/C)Cl,0
CC1=C(Br)CC1Cl,10
C[C@]1(Cl)[C@H]2C[C@]21Br,118
CC(Cl)(Br)C1=CC1,146

isomer,energy
CC1CSC1=O,0
CC(=C=O)CS,84
CC1=C(O)SC1,98

isomer,energy
COc1ccc(/C=N/O)cc1,0
COc1ccc(/C=[NH+]/[O-])cc1,52
COc1ccc(CN=O)cc1,79

isomer,energy
C=C(C#N)C(C)O,0
C=C(C=O)C(C)=N,23
C=C(N)C(=C)C=O,32
C=C1C(=N)CC1O,97
C=C=C(N)CC=O,107
C[C@]12O[C@H]1CC2=N,143

isomer,energy
CC1=C(C=C=N)OCC1,0
CC1CCOC1=C=C=N,44
CC1=C=CC(=N)OCC1,58
CC1C#CC(=N)OCC1,103
CC(=C=C=C=N)CCO,136